Isomers by computed energy, kJ/mol (gas phase, electronic energies; best shapes found; machine-learned potential, ±3 kJ/mol)

| isomer | energy |
|---|---|
| CC/N=C(\C#N)OCCOC | 0 |
| COCCOC1=NC(C)N[C]1 | 104 |
| C=NC(=C=NC)OCCOC | 183 |

| isomer | energy |
|---|---|
| C=C1CCC(=O)C(C)(N)O1 | 0 |
| C/C(N)=C1\CCC(=O)CO1 | 16 |
| C/C(N)=C1/CCC(=O)CO1 | 22 |
| C=C(OCC(C)=O)C(C)=N | 77 |
| C=C1COC(=C)C(C)(N)O1 | 92 |
| C=C(O)COC(=C)C(C)=N | 106 |
| C=C=COC(=C)C(C)(N)O | 197 |

| isomer | energy |
|---|---|
| CC1=NCC[SiH](O)C1 | 0 |
| C=C1C[SiH](O)CCN1 | 24 |
| C=C[SiH](O)CC(C)=N | 42 |
| C=C[SiH](O)CC(=C)N | 66 |
| CC1=[NH+]CC[SiH]([O-])C1 | 95 |
| C=CNC(=C)C[SiH2]O | 120 |
| [CH-]=C1C[SiH](O)CC[NH2+]1 | 305 |

| isomer | energy |
|---|---|
| C/N=C1/CC(O)O[SiH2]1 | 0 |
| CN/C([SiH3])=C/C(=O)O | 27 |
| C/N=C(\[SiH3])CC(=O)O | 70 |
| C=NC1([SiH3])CC1(O)O | 221 |

| isomer | energy |
|---|---|
| C[C@@H]1SC[C@H](CO)C[C@@H]1N | 0 |
| CS[C@@H](C)[C@@H](N)CCC=O | 43 |
| CS[C@@H](C)[C@@H](N)/C=C/CO | 96 |
| CS[C@@H](C)[C@H]1N[C@@H]1CCO | 133 |
| CS[C@@H](C)[C@@H](N)C[C@H]1CO1 | 133 |

| isomer | energy |
|---|---|
| NC1(F)CO[SiH2]CC1=O | 0 |
| N[C@@]1(F)CO[C@@H]([SiH3])C1=O | 199 |
| NC1(F)COC([SiH3])=C1O | 221 |
| COC([SiH3])C(=O)C(=N)F | 262 |
| N=C(F)COC([SiH3])C=O | 263 |

| isomer | energy |
|---|---|
| C/N=C(\CC(C)=O)CC(N)=O | 0 |
| C/N=C(\C=C(\C)O)CC(N)=O | 6 |
| C/N=C1/C=C(N)OC(C)(O)C1 | 44 |

| isomer | energy |
|---|---|
| CC/C(=N/CCl)C(CC)CO | 0 |
| CC/C(=C/CO)N(CC)CCl | 18 |
| C/C=C(\[CH-]CO)[NH+](CC)CCl | 251 |

| isomer | energy |
|---|---|
| C/C=N/CCCC | 0 |
| C=CC(N)CCC | 18 |
| CCC[C@@H]1N[C@@H]1C | 48 |
| C[CH-]/[NH+]=C\CCC | 145 |

| isomer | energy |
|---|---|
| CN1C(F)(Cl)COC1(F)F | 0 |
| C/N=C(\Cl)COC(F)(F)F | 30 |
| CN/C(Cl)=C/OC(F)(F)F | 71 |